Isomers, calculated energies in kcal/mol (gas phase, electronic energies; best shapes found; from a machine-learned potential, ±0.5 kcal/mol)

C/C(Cl)=C\C=C\N  0
C/C(Cl)=C\CC=N  4
C=C(Cl)C(C)C=N  5
C=C(Cl)[C@H]1C[C@@H]1N  15

CC/C(C(=O)Cl)=C(/O)[SiH2]NC  0
CCC1=C(O)CN[SiH2]C1(O)Cl  8
CC/C(=C(/O)Cl)C1(O)CN[SiH2]1  29